Calculated reactions, lowest barriers found (gas phase, no zero-point energy; relative to separate molecules; products apart, ions in contact; closed-shell steps only; ±3 kJ/mol)

CN/C(N)=C(/C)C(P)(S)NC
- CN/C(N)=C(C)\C(P)=[NH+]/C.[SH-]: Ea = 58 kJ/mol; ΔE = 31 kJ/mol  (dissociation)
- CNC(=P)/C(C)=C(/N)NC.S: Ea = 109 kJ/mol; ΔE = 21 kJ/mol  (loss of hydrogen sulfide)
- CN/C(N)=C(/C)C(P)([S-])[NH2+]C: Ea = 130 kJ/mol; ΔE = 56 kJ/mol  ([1,3] hydrogen shift)
- C/N=C(\N)[C@H](C)[C@@](P)(S)NC: Ea = 191 kJ/mol; ΔE = -46 kJ/mol
- CNC(P)(S)/C(C)=C(/[NH-])[NH2+]C: Ea = 213 kJ/mol; ΔE = 135 kJ/mol  ([1,3] hydrogen shift)


N=C/C(=C/[SiH3])C(=O)OC=O
- N=CC(=C=O)C([SiH3])OC=O: Ea = 153 kJ/mol; ΔE = 45 kJ/mol  ([3,3] sigmatropic shift)
- N=CC1=C(OC=O)O[SiH2]C1: Ea = 162 kJ/mol; ΔE = -134 kJ/mol
- N=CC1=C[SiH2]OCOC1=O: Ea = 187 kJ/mol; ΔE = -126 kJ/mol
- N=CC1(C=[SiH2])OCOC1=O: Ea = 232 kJ/mol; ΔE = 109 kJ/mol
- C#N.O=COC(O)=C=C[SiH3]: Ea = 241 kJ/mol; ΔE = 187 kJ/mol  (loss of hydrogen cyanide)
- N=C=C1C(=O)O[C@H](O)[C@H]1[SiH3]: Ea = 274 kJ/mol; ΔE = -8 kJ/mol
- O=C1O[C@H]2NC=C1[C@@H]([SiH3])O2: Ea = 298 kJ/mol; ΔE = 209 kJ/mol


O=C=C(NS)[Si](O)(F)SP
- O=C/C(=[NH+]\[S-])[Si](O)(F)SP: Ea = 113 kJ/mol; ΔE = -19 kJ/mol  ([1,4] hydrogen shift)
- N=C(C(=O)S)[Si](O)(F)SP: Ea = 169 kJ/mol; ΔE = -104 kJ/mol  ([1,3] shift of a group)
- N=C=C=O.O[Si](F)(S)SP: Ea = 212 kJ/mol; ΔE = 74 kJ/mol
- O=C1SN[C@H]1[Si@@](O)(F)SP: Ea = 216 kJ/mol; ΔE = -49 kJ/mol
- O=C=C(NS)[Si]([O-])(F)[SH+]P: Ea = 216 kJ/mol; ΔE = 158 kJ/mol  ([1,3] hydrogen shift)


C=C/C(S)=N/OCC1CN1
- C=C/C(=N/O)SCC1CN1: Ea = 235 kJ/mol; ΔE = -13 kJ/mol
- C=CC(=S)NOCC1CN1: Ea = 260 kJ/mol; ΔE = 17 kJ/mol
- C=C/C(S)=N/OC/C=N/C: Ea = 280 kJ/mol; ΔE = -43 kJ/mol
- C=C1CN1.C=CC(S)N=O: Ea = 309 kJ/mol; ΔE = 206 kJ/mol


Br/C=C/C1=CC1.O=C(O)CCO
- OCC[C@]1(O)O[C@H](Br)C=C2C[C@@H]21: Ea = 154 kJ/mol; ΔE = -28 kJ/mol  ([4+2] cycloaddition)
- O=C(CCO)OC(Br)CC1=CC1: Ea = 169 kJ/mol; ΔE = -43 kJ/mol  (addition)


CC(=O)C(=O)C(C)(C)NN
- CC1(C)NNC(C)(O)C1=O: Ea = 136 kJ/mol; ΔE = -39 kJ/mol
- CC(C)=NN.CC(O)=C=O: Ea = 216 kJ/mol; ΔE = 153 kJ/mol
- CC1(C)NNC1=O.CC=O: Ea = 369 kJ/mol; ΔE = 61 kJ/mol  (loss of acetaldehyde)